Calculated reactions, lowest barriers found (electronic energies, gas phase; reactants and products apart; closed-shell steps only)

From CC(=C=C(F)F)C=O
- CC1=COC1=C(F)F: barrier 50.7 ± 0.6 kcal/mol; ΔE = 15.6 ± 0.6 kcal/mol
- C=C1C(=C(F)F)C1O: barrier 63.8 ± 2.1 kcal/mol; ΔE = 24.7 ± 0.6 kcal/mol
- C=C(C#CF)C=O.F: barrier 80.0 ± 0.6 kcal/mol; ΔE = 27.2 ± 0.6 kcal/mol
From CC1CCC(CN)=CS1
- C=C(C=S)CN.C=CC: barrier 57.9 ± 0.6 kcal/mol; ΔE = 42.7 ± 0.6 kcal/mol
- C[C@@H]1CC[C@H](CN)[C]S1: barrier 66.4 ± 0.6 kcal/mol; ΔE = 45.7 ± 0.6 kcal/mol
- C=CCC/C(=C\S)CN: barrier 75.1 ± 0.6 kcal/mol; ΔE = 24.5 ± 0.6 kcal/mol
- C/C=C/CC(C=S)CN: barrier 75.3 ± 0.6 kcal/mol; ΔE = 23.4 ± 0.6 kcal/mol
- C/C=C\CC(C=S)CN: barrier 81.1 ± 0.6 kcal/mol; ΔE = 24.2 ± 0.6 kcal/mol
- C=C(CN)CCC(C)=S: barrier 83.1 ± 2.1 kcal/mol; ΔE = 18.9 ± 0.6 kcal/mol
From NC1=C=C(O)CCC1
- NC1=CC(=O)CCC1: barrier 18.8 ± 0.6 kcal/mol; ΔE = -47.2 ± 0.6 kcal/mol
- N=C1C=C(O)CCC1: barrier 32.2 ± 0.6 kcal/mol; ΔE = -37.3 ± 0.6 kcal/mol
- C=C.C=C(O)C#CN: barrier 59.9 ± 0.6 kcal/mol; ΔE = 36.2 ± 0.6 kcal/mol
From CNCC(=O)SNO
- CNCC(O)=S.N=O: barrier 30.1 ± 0.6 kcal/mol; ΔE = 25.6 ± 0.6 kcal/mol
- CNCC(=O)O.N=S: barrier 52.7 ± 0.6 kcal/mol; ΔE = -9.3 ± 2.1 kcal/mol
- CNCC(=O)S.N=O: barrier 59.8 ± 2.1 kcal/mol; ΔE = 22.6 ± 2.1 kcal/mol
From C=C=NC=C=O.CC1=COC1=S
- C=C(/N=C/C#[O+])C1OC([S-])=C1C: barrier 15.1 ± 0.8 kcal/mol; ΔE = -7.8 ± 2.2 kcal/mol
From C=C=C(Cl)/C=C(/C)O
- C=C/C(Cl)=C\C(C)=O: barrier 17.0 ± 0.6 kcal/mol; ΔE = -22.2 ± 0.6 kcal/mol
From COCC(/C=C(/C)N)=C\O
- C=C(C=O)/C=C(/C)N.CO: barrier 32.2 ± 0.7 kcal/mol; ΔE = 6.8 ± 0.7 kcal/mol
- COC/C(=C/C(C)=N)CO: barrier 35.5 ± 0.7 kcal/mol; ΔE = 2.9 ± 0.7 kcal/mol
- COCC1=C[C@@](C)(N)[C@H]1O: barrier 51.6 ± 0.7 kcal/mol; ΔE = 15.5 ± 0.7 kcal/mol
From C[C@@H]1C=CC(O)=C[C@@]1(N)F
- CC1C=CC(O)=CC1=N.F: barrier 30.2 ± 0.7 kcal/mol; ΔE = 8.9 ± 0.7 kcal/mol
- C/C=C/C=C(O)\C=C(\N)F: barrier 51.6 ± 0.7 kcal/mol; ΔE = 20.1 ± 0.7 kcal/mol
- C[C@@H]1CC=C(O)[C@@H]2N[C@]12F: barrier 64.0 ± 0.8 kcal/mol; ΔE = 18.6 ± 0.7 kcal/mol
- CC1C=CC(=O)C=C1F.N: barrier 65.0 ± 0.7 kcal/mol; ΔE = 6.2 ± 0.7 kcal/mol
- C[C@H]1C(F)=CC(O)=C[C@H]1N: barrier 67.5 ± 0.7 kcal/mol; ΔE = 9.5 ± 0.7 kcal/mol